Easiest reactions found, calculated (gas phase, no zero-point energy; reactants and products apart; closed-shell steps only)

**C[C@@H]1C[C@@H](S)O1.OSc1cc(=S)oo1**
  CC(O)C[CH-][SH+]OSc1cc(=S)oo1   barrier 24.5 ± 1.1 kcal/mol; ΔE 13.7 ± 1.0 kcal/mol

**C[C@@H]1NCS[C@H]1Cl**
  C=NC(C)C=S.Cl   barrier 36.0 ± 0.5 kcal/mol; ΔE 33.7 ± 0.5 kcal/mol  (loss of hydrogen chloride)
  C=N[C@@H](C)[C@@H](S)Cl   barrier 45.6 ± 0.5 kcal/mol; ΔE 16.5 ± 0.5 kcal/mol
  C=CC(Cl)SCN   barrier 74.6 ± 0.5 kcal/mol; ΔE 18.7 ± 0.5 kcal/mol
  C/C=N/CSCCl   barrier 76.5 ± 0.5 kcal/mol; ΔE 15.0 ± 0.5 kcal/mol
  C/C(=C\Cl)NCS   barrier 77.1 ± 2.1 kcal/mol; ΔE 16.4 ± 0.5 kcal/mol
  C[C@@H]1N=CS[C@H]1Cl.[H][H]   barrier 105.5 ± 0.5 kcal/mol; ΔE 24.8 ± 0.5 kcal/mol  (loss of hydrogen)

**CC1=CONC(=S)N1**
  C/C(C=O)=[NH+]/C(=N)[S-]   barrier 23.1 ± 2.1 kcal/mol; ΔE -9.0 ± 0.6 kcal/mol  (ring opening)
  CC1=CON=C(S)N1   barrier 36.7 ± 0.6 kcal/mol; ΔE 9.6 ± 0.6 kcal/mol  ([1,3] hydrogen shift)
  CC1=CONC(S)=N1   barrier 40.9 ± 0.6 kcal/mol; ΔE 14.7 ± 0.6 kcal/mol  ([1,3] hydrogen shift)
  CC(C=O)/N=C1\NS1   barrier 75.6 ± 0.6 kcal/mol; ΔE 7.4 ± 0.6 kcal/mol

**C=C/C(Cl)=C1/CCN1**
  C/C=C(/Cl)C1=NCC1   barrier 29.3 ± 0.6 kcal/mol; ΔE -2.2 ± 0.6 kcal/mol  ([1,5] hydrogen shift)

**C[C@@H](O)OC(=O)[C@](C)(N)O**
  C=CO.CC(N)(O)C(=O)O   barrier 48.9 ± 0.7 kcal/mol; ΔE 21.9 ± 0.7 kcal/mol
  CC(=N)C(=O)OC(C)O.O   barrier 60.7 ± 0.7 kcal/mol; ΔE 14.2 ± 0.7 kcal/mol  (loss of water)
  CC(N)(O)C(=O)O.CC=O   barrier 62.2 ± 0.7 kcal/mol; ΔE 12.7 ± 0.7 kcal/mol  (loss of acetaldehyde)

**C=C(Cl)C(=C)CC**
  CCC1=C(Cl)CC1   barrier 42.2 ± 0.5 kcal/mol; ΔE 5.4 ± 0.5 kcal/mol  (ring closure (ring of 4))
  C#CC(=C)CC.Cl   barrier 72.2 ± 0.5 kcal/mol; ΔE 30.8 ± 0.5 kcal/mol  (loss of hydrogen chloride)
  C=C(Cl)C1(C)CC1   barrier 76.1 ± 2.1 kcal/mol; ΔE 7.0 ± 0.5 kcal/mol
  C=C(Cl)/C(C)=C\C   barrier 79.5 ± 0.5 kcal/mol; ΔE -0.1 ± 0.5 kcal/mol  ([1,3] hydrogen shift)

**C=C([SiH2]C)C(C)(N)CC**
  C=C(CC)C(=C)[SiH2]C.N   barrier 71.9 ± 0.6 kcal/mol; ΔE 13.2 ± 0.6 kcal/mol  (loss of ammonia)
  C=C([SiH2]C)/C(C)=C/C.N   barrier 74.0 ± 0.6 kcal/mol; ΔE 14.5 ± 0.6 kcal/mol  (loss of ammonia)
  CC[C@@]1(C)N[C@@]1(C)[SiH2]C   barrier 75.6 ± 0.6 kcal/mol; ΔE 9.8 ± 0.6 kcal/mol
  C=C[SiH2]C.CCC(C)=N   barrier 87.2 ± 0.6 kcal/mol; ΔE 16.0 ± 0.6 kcal/mol

**C[C@@]1(O)C[C@]1(N)CO**
  CC(C)(O)C(=N)CO   barrier 58.7 ± 2.1 kcal/mol; ΔE -15.4 ± 0.6 kcal/mol
  CC(O)CC(=N)CO   barrier 86.8 ± 0.6 kcal/mol; ΔE -13.3 ± 0.6 kcal/mol